Calculated relative energies of isomers, kcal/mol (electronic energies, gas phase; best shapes found)

CC(C)(F)C(=O)C=O < C[C@]1(F)C[C@@H](O)C1=O < C[C@]1(F)C[C@]1(O)C=O
0.0, 9.6 ± 0.6, 15.9 ± 0.6

C/C([O-])=C/c1ccc(C#N)cc1 < C=C(O)[CH-]c1ccc(C#N)cc1 < [CH-]=C(C)Oc1ccc(C#N)cc1
0.0, 24.8 ± 0.9, 67.8 ± 0.9

N#CC1=C(C=O)N=CC1=O < C#C/N=C\C(=O)C(=O)C#N < N#CC12OC=C1N=CC2=O < N#CC1=C(C=O)N=C=C1O
0.0, 44.9 ± 0.7, 47.0 ± 0.7, 59.7 ± 2.2

CCC(=O)C[O-] < C=C([O-])COC < CO/C=C(/C)[O-] < C=C(C[O-])OC < C=C(O)[CH-]OC < O[C-]1CCOC1 < [CH2-]OCC(C)=O < [CH-]=C(O)COC < [CH2-]C1(O)COC1
0.0, 8.8 ± 0.2, 9.6 ± 0.2, 27.8 ± 0.3, 41.2 ± 0.2, 41.7 ± 0.3, 45.2 ± 0.2, 48.0 ± 0.2, 50.0 ± 0.3

OC1(F)CSC(F)=C(Br)C1 < F[C@H]1S[C@]2(F)CO[C@@]1(Br)C2 < OCC1(F)CC(Br)=C(F)S1 < OC/C(F)=C\C(Br)C(F)=S < OCC(F)/C=C(/Br)C(F)=S
0.0, 7.4 ± 0.7, 11.1 ± 0.7, 23.6 ± 0.7, 26.6 ± 0.7

NOC1=C(F)CSC1 < NO[C@]12C[C@@]1(F)CS2 < NOC1=CC1(F)CS
0.0, 25.3 ± 0.6, 39.9 ± 0.6

O=C=C[C@]1(F)C[C@H](Cl)CO1 < O=C1C[C@@]2(F)OC[C@@H](Cl)[C@@H]12 < O=C/C=C(/F)CC(Cl)C=O < O=C=C/C(F)=C/C(Cl)CO
0.0, 1.7 ± 0.7, 7.3 ± 0.7, 15.3 ± 0.7

C=CNC(=O)F < FC1N=CCO1 < O/C=C\N=C/F < O=CC/N=C\F < O=CC/N=C/F < O=C/N=C\CF < [C-]#[N+]C(F)OC < F/C=N/C1CO1
0.0, 17.9 ± 0.4, 25.4 ± 0.4, 26.1 ± 0.4, 27.3 ± 0.4, 27.6 ± 0.4, 42.9 ± 0.4, 44.4 ± 0.4

C=C([O-])CCO < C/C([O-])=C/CO < C/C([O-])=C\CO < CC(=O)CC[O-] < C=C(O)[CH-]CO < [CH-]=C(O)CCO < CC(=O)C[CH-]O
0.0, 1.4 ± 0.2, 5.8 ± 0.2, 11.2 ± 0.2, 32.1 ± 0.3, 41.9 ± 0.2, 46.6 ± 0.2

CC(=C=S)C=C=C=S < CSC#CC=C=C=S < CSC1=C=CC#CS1
0.0, 19.3 ± 0.6, 51.9 ± 0.6